Calculated reactions, lowest barriers found (electronic energies, gas phase; reactants and products apart; closed-shell steps only; from a machine-learned potential)

Start: CNC(O)C(C)=C=O

| product | barrier (eV) | reaction energy (eV) | kind |
|---|---|---|---|
| CC#CO.CNC=O | 1.60 ± 0.03 | 1.20 ± 0.02 |  |
| CC(=C=O)C=O.CN | 1.71 ± 0.02 | 0.27 ± 0.02 | loss of methylamine |
| CC=C=O.CNC=O | 1.88 ± 0.02 | -0.06 ± 0.02 |  |
| C/N=C\C(C)=C=O.O | 2.05 ± 0.02 | 0.41 ± 0.02 | loss of water |
| C/N=C/C(C)=C=O.O | 2.16 ± 0.02 | 0.20 ± 0.02 | loss of water |
| C/C(C=O)=C\O.C=N | 2.69 ± 0.02 | 0.50 ± 0.02 |  |
| CN[C@H]1OC(=O)[C@H]1C | 2.80 ± 0.02 | -0.85 ± 0.02 |  |


Start: CO[C@H]1C[C@]1(C)[C@@H](O)Cl

| product | barrier (eV) | reaction energy (eV) | kind |
|---|---|---|---|
| CO[C@H]1C[C@]1(C)C=O.Cl | 0.97 ± 0.03 | 0.37 ± 0.03 | loss of hydrogen chloride |
| CO[C@H]1C[C@@H](O)[C@]1(C)Cl | 2.13 ± 0.03 | -0.27 ± 0.03 |  |
| CO[C@@H](C)[C@H](C)C(=O)Cl | 2.71 ± 0.03 | -1.10 ± 0.03 |  |
| COCC/C(C)=C(\O)Cl | 3.09 ± 0.03 | -0.24 ± 0.03 |  |
| CC1(C(O)Cl)C=C1.CO | 3.66 ± 0.03 | 1.82 ± 0.03 | loss of methanol |


Start: C=N[C@H]1C[C@@H](S)O1

| product | barrier (eV) | reaction energy (eV) | kind |
|---|---|---|---|
| C1N[C@H]2C[C@H](O2)S1 | 1.66 ± 0.02 | -0.21 ± 0.02 |  |
| C=NC(O)CC=S | 1.68 ± 0.02 | -0.30 ± 0.02 |  |
| O=CC/C=N\CS | 1.94 ± 0.02 | -0.43 ± 0.02 |  |
| C=CN=C.O=CS | 2.01 ± 0.02 | 0.23 ± 0.02 | retro-[2+2] cycloaddition |
| C=CS.C=NC=O | 2.34 ± 0.02 | 0.33 ± 0.02 | retro-[2+2] cycloaddition |
| C=NC1C=CO1.S | 2.86 ± 0.02 | 1.30 ± 0.02 | loss of hydrogen sulfide |
| C=NC(C)OC=S | 3.13 ± 0.02 | -0.47 ± 0.02 |  |


Start: C/C=C(C)/C(Br)=N\O

| product | barrier (eV) | reaction energy (eV) | kind |
|---|---|---|---|
| CC/C(C)=C(/Br)N=O | 1.54 ± 0.03 | 0.40 ± 0.02 | [1,5] hydrogen shift |


Start: O=CCNCO.PC1=CCN=C1

| product | barrier (eV) | reaction energy (eV) | kind |
|---|---|---|---|
| OCNC[C@H](O)[C@]1(P)C=CN=C1 | 1.40 ± 0.04 | -0.55 ± 0.04 | addition |
| OCNCCOC1N=CC=C1P | 1.94 ± 0.04 | -0.13 ± 0.04 | addition |


Start: C[C@H]1C[C@H](C)[C@]2(C)C[C@@H]2O1

| product | barrier (eV) | reaction energy (eV) | kind |
|---|---|---|---|
| C=C1O[C@@H](C)C[C@H](C)[C@@H]1C | 2.91 ± 0.02 | -0.51 ± 0.02 |  |
| C=CC[C@H](C)[C@]1(C)C[C@@H]1O | 2.94 ± 0.02 | 0.62 ± 0.02 |  |
| C[C@H]1C[C@@H]2C[C@@]1(C)CCO2 | 3.60 ± 0.09 | -0.90 ± 0.02 |  |
| CC(=O)CC(C)C1(C)CC1 | 4.40 ± 0.09 | -0.25 ± 0.02 |  |


Start: C=CC(=C)OCl.CC1CP1

| product | barrier (eV) | reaction energy (eV) | kind |
|---|---|---|---|
| C=CC(=O)CP1CC1C.Cl | 0.98 ± 0.09 | -2.67 ± 0.03 |  |
| C/C(=C\C[C@H]1P[C@H]1C)OCl | 2.50 ± 0.03 | -0.95 ± 0.03 | addition |


Start: COCC1(C)OC=CCO1

| product | barrier (eV) | reaction energy (eV) | kind |
|---|---|---|---|
| C=CC=O.COCC(C)=O | 1.49 ± 0.02 | 0.48 ± 0.02 | retro-[4+2] cycloaddition |
| C=C(COC)OC/C=C\O | 2.77 ± 0.02 | 0.80 ± 0.02 |  |
| CO/C=C(\C)O/C=C\CO | 3.26 ± 0.02 | 0.86 ± 0.02 |  |
| C#CCOC(C)(O)COC | 4.63 ± 0.02 | 1.19 ± 0.02 |  |